Lowest calculated barriers found (gas phase, no zero-point energy; products apart; closed-shell steps only)

reaction, barrier, reaction energy (kJ/mol)
CN1C(=C=S)CC1S>>CNC(=C=S)CC=S,126 ± 2,-24 ± 2
CN1C(=C=S)CC1S>>C/N=C(\C=S)CC=S,158 ± 3,-52 ± 2
CN1C(=C=S)CC1S>>C=NC(S)CC#CS,177 ± 2,8 ± 2
CN1C(=C=S)CC1S>>CC(=C=S)N(C)C=S,301 ± 2,-83 ± 2
CCC(=C=N)C(N)(F)S>>CCC(=C=N)C(N)=S.F,120 ± 3,-25 ± 3
CCC(=C=N)C(N)(F)S>>CCC(=C=N)C([NH3+])(F)[S-],138 ± 3,86 ± 3
CCC(=C=N)C(N)(F)S>>CCC(=C=N)C(=N)S.F,148 ± 3,24 ± 3
CCC(=C=N)C(N)(F)S>>CC/C(C(=N)S)=C(/N)F,155 ± 3,-73 ± 3
CCC(=C=N)C(N)(F)S>>CCC(=C=N)C(=N)F.S,172 ± 3,32 ± 3
CCC(=C=N)C(N)(F)S>>CCC#CN.N=C(F)S,234 ± 3,123 ± 3
CCC(=C=N)C(N)(F)S>>CC[C@H](C#N)[C@@](N)(F)S,277 ± 3,-108 ± 3
O=C=C1O[C@H]([SiH3])[C@H]1O>>O=C1C(=O)[C@H]([SiH3])[C@H]1O,150 ± 9,-150 ± 2
O=C=C1O[C@H]([SiH3])[C@H]1O>>O=CC([SiH3])OC#CO,202 ± 2,81 ± 2
O=C=C1O[C@H]([SiH3])[C@H]1O>>O=C=COC([SiH3])C=O,235 ± 2,-51 ± 2
C[C@H]1C[C@@H](Cl)[C@@H]1F>>C[C@H]1C=C[C@@H]1F.Cl,284 ± 2,107 ± 2
C[C@H]1C[C@@H](Cl)[C@@H]1F>>CC1CC=C1F.Cl,286 ± 2,99 ± 2
C[C@H]1C[C@@H](Cl)[C@@H]1F>>CC1=CC(Cl)C1.F,286 ± 2,70 ± 2
C[C@H]1C[C@@H](Cl)[C@@H]1F>>CC1C=C(Cl)C1.F,291 ± 2,77 ± 2
C[C@H]1C[C@@H](Cl)[C@@H]1F>>CC(/C=C/Cl)CF,330 ± 2,9 ± 2
C[C@H]1C[C@@H](Cl)[C@@H]1F>>C[C@H]1C[C@@H]1[C@H](F)Cl,349 ± 2,20 ± 2
CO[C@H](O)[C@H](N)NO>>CO.NC(C=O)NO,188 ± 2,57 ± 2
CO[C@H](O)[C@H](N)NO>>COC(O)C(=N)N.O,242 ± 2,-161 ± 2
CN(O)C(C)(F)CO>>C=NC(C)(F)CO.O,276 ± 2,-94 ± 2
CN(O)C(C)(F)CO>>C/N=C(/C)F.OCO,340 ± 9,-82 ± 2
CN(O)C(C)(F)CO>>C/C(CO)=N/O.CF,368 ± 3,61 ± 2
CN(O)C(C)(F)CO>>CN1CC1(F)CO.O,371 ± 9,-10 ± 2
CN(O)C(C)(F)CO>>C=O.CC(F)N(C)O,423 ± 2,90 ± 2
CNC(F)(OC)OC>>CN=C(OC)OC.F,119 ± 2,45 ± 2
CNC(F)(OC)OC>>C/N=C(\F)OC.CO,246 ± 2,74 ± 2
CNC(F)(OC)OC>>C/N=C(/F)OC.CO,247 ± 2,92 ± 2
CNC(F)(OC)OC>>CF.CNC(=O)OC,272 ± 2,-33 ± 2
CNC(F)(OC)OC>>CNC(=O)F.COC,313 ± 2,-13 ± 2
CC/C=C/C(C)(C)ON>>CC/C=C/C(=O)CC.N,299 ± 9,-153 ± 3
CC/C=C/C(C)(C)ON>>CC/C=C/C(C)=O.CN,301 ± 9,-109 ± 3
CC/C=C/C(C)(C)ON>>CCCC1NOC1(C)C,361 ± 3,9 ± 3